Calculated reactions (gas phase, no zero-point energy; relative to separate molecules; closed-shell steps only; from a machine-learned potential)

reaction, barrier (kcal/mol)
C#CC1=C(C)OO1>>C#CC(=O)C(C)=O  13 ± 2
C#CC1=C(C)OO1>>C=C=C1OOC1=C  55 ± 1
C/C=C/C(=O)OCCC>>C/C=C/C(=O)O.C=CC  54 ± 1
C/C=C/C(=O)OCCC>>C/C=C/C(=O)CCCO  93 ± 1
CB1CO1.OC/C=C\Br>>COB(C)/C(=C/Br)CO  30 ± 1
CB1CO1.OC/C=C\Br>>CB1C[C@H](Br)[C@H](CO)O1  38 ± 2
CB1CO1.OC/C=C\Br>>COB(C)C(O)/C=C\Br  39 ± 1
[O-]c1cccc(Br)c1>>Oc1[c-]c(Br)ccc1  55 ± 1
[O-]c1cccc(Br)c1>>Oc1[c-]ccc(Br)c1  57 ± 1
[O-]c1cccc(Br)c1>>[O-]C1=C=CCC(Br)=C1  106 ± 1
[O-]c1cccc(Br)c1>>Oc1c[c-]cc(Br)c1  143 ± 1
CC1=C(O)NCC1>>CC1=C([O-])[NH2+]CC1  44 ± 1
CC1=C(O)NCC1>>CC1CCNC1=O  54 ± 1
CC1=C(O)NCC1>>C=[NH+][C-](O)C(=C)C  72 ± 2
CC1=C(O)NCC1>>CC1CCN=C1O  76 ± 1
CC1=C(O)NCC1>>CC1=C([OH2+])[N-]CC1  80 ± 1
CN[C@](N)(C=S)[C@@H](N)F>>C=N.N/C(=C\S)C(N)F  35 ± 1
CN[C@](N)(C=S)[C@@H](N)F>>CNC(N)(C=N)C=S.F  46 ± 1
CN[C@](N)(C=S)[C@@H](N)F>>CN[C@]1([C@@H](N)F)N[C@H]1S  50 ± 1
CN[C@](N)(C=S)[C@@H](N)F>>CN[C@]1([C@@H](N)F)N[C@@H]1S  52 ± 1
CN[C@](N)(C=S)[C@@H](N)F>>C/N=C(\C=S)C(N)F.N  61 ± 1
CN[C@](N)(C=S)[C@@H](N)F>>C[NH2+]C(N)(C=S)[C-](N)F  72 ± 1
CC(=S)OCCS>>CC1(S)OCCS1  35 ± 1
CC(=S)OCCS>>CC(=O)SCCS  53 ± 1
CC(=S)OCCS>>C=C(S)OCCS  64 ± 1
CC(=S)OCCS>>C=COC(C)=S.S  75 ± 1
CC(=S)OCCS>>C=S.COC(C)=S  92 ± 1
N/C=C/C(=O)C(N)S>>N/C=C/C(=O)C([NH3+])[S-]  26 ± 1
N/C=C/C(=O)C(N)S>>C=CN.NC=S.[C-]#[O+]  59 ± 1
N/C=C/C(=O)C(N)S>>NC=S.NCC=C=O  61 ± 1
N/C=C/C(=O)C(N)S>>NC=C=C(O)C(N)S  70 ± 1
C#CO[C@H](C)[C@@H](C)N=S>>C/C=C(\C)N=S.C=C=O  30 ± 2
C#CO[C@H](C)[C@@H](C)N=S>>C=C=O.C=CC(C)N=S  34 ± 2
C#CO[C@H](C)[C@@H](C)N=S>>C#COC=C.C/C=N\S  42 ± 2
C#CO[C@H](C)[C@@H](C)N=S>>C#C/[O+]=C(/C)C(C)N[S-]  46 ± 2
C#CO[C@H](C)[C@@H](C)N=S>>C#COC(C)/C(C)=N\S  53 ± 2
O=CC(=O)C1(S)OCS1>>C=O.O=CC(=O)C(=S)S  27 ± 1
O=CC(=O)C1(S)OCS1>>O=C1[C@H](O)S[C@@]12OCS2  33 ± 1
O=CC(=O)C1(S)OCS1>>O=CC(=O)C(=S)SCO  39 ± 1
O=CC(=O)C1(S)OCS1>>O=CC(=O)C(=S)OCS  40 ± 1
CC(CN)N(C)OCN>>C/C=N/C.C=[NH2+].NC[O-]  79 ± 2
CC(CN)N(C)OCN>>C/C=C/N.CNOCN  92 ± 1
C=C(C#CBr)OC>>C=C=C=CBr.C=O  54 ± 1